Calculated reactions, lowest barriers found (gas phase, no zero-point energy; products apart; closed-shell steps only)

CC1(O/N=C(/F)Cl)C=C1
1. CC1=C[C@@H]1[C@](F)(Cl)N=O; ΔE 3 ± 1 kcal/mol   barrier 37 ± 1 kcal/mol  ([3,3] sigmatropic shift)
2. CC1=C[C@@H]1[C@@](F)(Cl)N=O; ΔE 3 ± 1 kcal/mol   barrier 38 ± 1 kcal/mol  ([3,3] sigmatropic shift)

CCC(=O)/N=C(\O)Cl
1. CC/C(O)=N/C(=O)Cl; ΔE -4 ± 1 kcal/mol   barrier 2 ± 1 kcal/mol  ([1,5] hydrogen shift)
2. C/C=C(\O)NC(=O)Cl; ΔE 3 ± 1 kcal/mol   barrier 65 ± 1 kcal/mol
3. C/C=C(O)/N=C(\O)Cl; ΔE 21 ± 1 kcal/mol   barrier 77 ± 1 kcal/mol  ([1,3] hydrogen shift)

COC1=C(C)NSCC1
1. C=C/C(OC)=C(/C)NS; ΔE 19 ± 1 kcal/mol   barrier 69 ± 2 kcal/mol
2. CC1=C=CCSN1.CO; ΔE 52 ± 1 kcal/mol   barrier 83 ± 1 kcal/mol  (loss of methanol)

CO[C@@H]1OCNC[C@]1(C)Cl
1. C=NC[C@](C)(Cl)[C@@H](O)OC; ΔE 11 ± 1 kcal/mol   barrier 58 ± 1 kcal/mol
2. C=NCO[C@@H](OC)[C@@H](C)Cl; ΔE 21 ± 1 kcal/mol   barrier 117 ± 1 kcal/mol